Retro-[2+1] cycloaddition, calculated reaction energy and barrier (gas phase, electronic energies; products apart)

reaction energy, barrier in kcal/mol
CC(C)(OCl)C1=NC1=N → CC(C)(C#N)OCl.[C-]#[NH+]: -13 ± 1, 18 ± 1
O=C1CC1/N=N\Cl → C=C/N=N\Cl.[C-]#[O+]: -23 ± 1, 18 ± 1
O=C1OC1SN=S → O=CSN=S.[C-]#[O+]: -14 ± 2, 27 ± 2
C=NC1(C)C(=O)N1C → C=N/C(C)=N/C.[C-]#[O+]: -14 ± 1, 35 ± 1
C[C@H]1C(=O)[C@H]1C(C)(C)N → C/C=C\C(C)(C)N.[C-]#[O+]: -15 ± 1, 37 ± 1